Isomers, calculated energies in kJ/mol (gas phase, no zero-point energy; best shapes found; ±2 kJ/mol)

C[C@H]1CN[C@@H](CO)S1  0
CNC(CO)CC=S  96
C=CSC(CO)NC  96